Easiest reactions found, calculated (gas phase, no zero-point energy; reactants and products apart; machine-learned potential)

reaction, reaction energy, barrier (kcal/mol)
CCCC(=O)Cl.F>>CCCC(=O)F.Cl,-3 ± 1,25 ± 1
CCCC(=O)Cl.F>>CCCC(O)(F)Cl,-3 ± 1,41 ± 1
C=CC(=C)C.COC(=O)CC(=O)Cl>>COC(=O)CC1(Cl)CC(C)=CCO1,-22 ± 1,26 ± 1
C=CC(=C)C.COC(=O)CC(=O)Cl>>C=CC(C)(C)O/C(=C\C(=O)Cl)OC,9 ± 1,38 ± 1
C=CC(=C)C.COC(=O)CC(=O)Cl>>C=C=C(C)CC(O)(Cl)CC(=O)OC,-2 ± 1,42 ± 1
C=CC(=C)C.COC(=O)CC(=O)Cl>>C/C=C(/C)CCOC(=O)CC(=O)Cl,-23 ± 1,58 ± 2
C=CC(=C)C.COC(=O)CC(=O)Cl>>C=CC(C)(C)COC(=O)CC(=O)Cl,-22 ± 1,92 ± 1